Loss of water, calculated (electronic energies, gas phase; products apart; closed-shell steps only; machine-learned potential, ±0.6 kcal/mol)

(barrier, reaction energy; kcal/mol)
O=C(O)C/C=C\C(O)S | O.O=C(O)C/C=C\C=S | 34 | 8
C=C=C/C(=C\CO)CC | C=C=C=C(C=C)CC.O | 64 | 16
C[C@@H]1C[C@@H](O)N=C(O)O1 | CC1C=CN=C(O)O1.O | 71 | 17
CS(=O)(=O)/C=C\CO | C=C=CS(C)(=O)=O.O | 72 | 24
C/C(=C/NO)SCCl | CC(=C=N)SCCl.O | 72 | -16
COCC(O)/C=C\OC(F)(F)F | COCC=C=COC(F)(F)F.O | 74 | 30
C=CC(O)CF | C=C/C=C/F.O | 77 | 9
CC(C)(C)C(O)/C=C/CC#N | CC(C)(C)C=C=CCC#N.O | 77 | 24
C=CC(O)SCF | C=C=CSCF.O | 79 | 26
C=CC(O)C(=O)OC | C=C=CC(=O)OC.O | 79 | 23